Computed reactions and their energies (electronic energies, gas phase; relative to separate molecules; products apart, ions in contact; closed-shell steps only; machine-learned potential)

reaction, reaction energy (kcal/mol)
CNP1CCCC1N>>CNP1C=CCC1.N,11.0 ± 0.6
CNP1CCCC1N>>CCCC(N)/P=N/C,19.6 ± 0.6
CNP1CCCC1N>>C/N=P\CCCCN,21.6 ± 0.6
CNP1CCCC1N>>CN/P=C/CCCN,17.3 ± 0.6
CNP1CCCC1N>>CCCP(C=N)NC,13.1 ± 0.6
BNC#C/C(C=C)=C(/Br)NS>>BNC(S)=C=C(C=C)C(=N)Br,-16.7 ± 0.8
BNC#C/C(C=C)=C(/Br)NS>>BNC1=C=C(C=C)C(Br)NS1,-3.2 ± 0.8
BNC#C/C(C=C)=C(/Br)NS>>BNC#CC(=C/C)/C(Br)=N/S,-7.7 ± 0.8
BNC#C/C(C=C)=C(/Br)NS>>BN=C=C1/C(=C(/Br)NS)C1C,19.3 ± 0.8
C=C(CB(N)OC)/N=C\O>>COB(N)C/C(C)=N/C=O,-8.3 ± 0.7
C=C(CB(N)OC)/N=C\O>>COB(N)CC1=NC(O)C1,9.4 ± 0.7
C=C(CB(N)OC)/N=C\O>>O.[C-]#[N+]C(=C)CB(N)OC,23.4 ± 0.7
C=C[CH+]C1CCC1>>C=C[C+]1CCCC1,-26.2 ± 0.3
C=C[CH+]C1CCC1>>C=C[CH+]CC1CC1,6.5 ± 0.4
C=C[CH+]C1CCC1>>C=CCC1[CH+]CC1,19.8 ± 0.3
C=C[CH+]C1CCC1>>C=C.C=C[CH+]C=C,18.5 ± 0.3
C[C@@]1(C=O)CC[C@H](N)C1>>C[C@@]12CC[C@@H](C1)N[C@H]2O,-4.0 ± 0.6
C[C@@]1(C=O)CC[C@H](N)C1>>C=CC(N)C/C(C)=C\O,26.2 ± 0.6
C[C@@]1(C=O)CC[C@H](N)C1>>CC1(C=O)CC=CC1.N,15.5 ± 0.6
C[C@@]1(C=O)CC[C@H](N)C1>>C=O.CC1=CC(N)CC1,29.6 ± 0.6
C[C@@]1(C=O)CC[C@H](N)C1>>CC(C)(C=O)CCC=N,12.2 ± 0.6
C=C[C@@H](OC)[C@](C)(N)Cl>>C=CC(OC)C(C)=N.Cl,17.2 ± 0.6
C=C[C@@H](OC)[C@](C)(N)Cl>>C.C=CC(OC)C(=N)Cl,19.6 ± 0.6
C=C[C@@H](OC)[C@](C)(N)Cl>>C=CCOC.CC(=N)Cl,21.7 ± 0.6
BrCC1C=NO1.N/C=C(\F)CO>>[NH2+]=C[C@@](F)(CO)[C@H]1[N-]O[C@@H]1CBr,25.1 ± 2.2
BrCC1C=NO1.N/C=C(\F)CO>>N=C[C@@](F)(CO)[C@@H]1NO[C@H]1CBr,-18.9 ± 0.8
BrCC1C=NO1.N/C=C(\F)CO>>N=C[C@@](F)(CO)N1C[C@H](CBr)O1,-18.7 ± 0.8
COC1(Cl)CCC1=N>>COC1=CCC1=N.Cl,18.1 ± 0.6
COC1(Cl)CCC1=N>>C=O.NC1=C(Cl)CC1,16.1 ± 0.6
COC1(Cl)CCC1=N>>C=C(Cl)OC.C=C=N,29.7 ± 0.6
COC1(Cl)CCC1=N>>COC(Cl)CCC#N,-23.3 ± 0.6
COC1(Cl)CCC1=N>>CCC(Cl)(C#N)OC,-16.9 ± 0.6
COC1(Cl)CCC1=N>>COC1(Cl)CC=C1N,3.0 ± 0.6